Computed reactant, transition state and product (gas phase, electronic energies; ±0.6 kcal/mol)

CC(C)[C@@H](C)[C@H](C)N=N → C/C=N/N.CC=C(C)C

Start (Å)
C 2.148 -0.571 -1.109
C 1.226 -0.017 -0.026
C 1.805 1.309 0.467
C -0.248 0.158 -0.474
C -0.651 -0.762 -1.624
C -1.214 -0.070 0.702
C -2.657 0.306 0.389
N -0.823 0.747 1.859
N -0.511 0.169 2.909
H 3.166 -0.630 -0.725
H 1.859 -1.568 -1.440
H 2.164 0.085 -1.981
H 1.236 -0.732 0.805
H 1.901 1.997 -0.376
H 2.798 1.162 0.891
H 1.178 1.783 1.216
H -0.375 1.194 -0.807
H -0.587 -1.812 -1.329
H -0.005 -0.618 -2.485
H -1.671 -0.567 -1.949
H -1.154 -1.132 0.996
H -3.273 0.207 1.280
H -3.071 -0.335 -0.384
H -2.707 1.341 0.053
H -0.570 -0.866 2.792

Saddle point (Å), 50 kcal/mol above the start
C 2.157 -0.905 -0.600
C 1.144 0.129 -0.198
C 1.608 1.498 0.200
C -0.222 0.066 -0.636
C -0.628 -1.119 -1.489
C -1.411 0.094 0.734
C -2.573 0.965 0.327
N -0.727 0.526 1.831
N 0.234 -0.364 2.170
H 3.061 -0.817 -0.000
H 1.776 -1.920 -0.500
H 2.446 -0.772 -1.647
H 1.035 -0.186 1.431
H 1.540 2.201 -0.635
H 2.629 1.498 0.577
H 0.930 1.873 0.982
H -0.543 1.015 -1.062
H -0.435 -2.060 -0.976
H -0.080 -1.135 -2.432
H -1.693 -1.084 -1.721
H -1.640 -0.981 0.729
H -3.390 0.870 1.042
H -2.946 0.691 -0.659
H -2.257 2.007 0.307
H -0.050 -1.311 1.874

Product (Å), 7 kcal/mol from the start
C 2.486 -1.296 -0.973
C 1.441 -0.220 -1.030
C 1.958 1.163 -0.756
C 0.144 -0.424 -1.297
C -0.541 -1.722 -1.590
C -1.972 0.722 1.495
C -3.225 1.528 1.455
N -0.993 1.078 2.230
N 0.108 0.228 2.246
H 2.915 -1.354 0.030
H 2.108 -2.277 -1.238
H 3.305 -1.052 -1.650
H 0.911 0.767 2.528
H 2.710 1.446 -1.494
H 2.443 1.207 0.222
H 1.158 1.902 -0.774
H -0.498 0.453 -1.307
H 0.129 -2.575 -1.534
H -0.984 -1.707 -2.586
H -1.357 -1.895 -0.885
H -1.916 -0.187 0.893
H -4.077 0.932 1.785
H -3.440 1.863 0.440
H -3.126 2.396 2.102
H 0.280 -0.195 1.337

Changing bonds at start, saddle and product (Å; atoms numbered as listed): C2–H13 1.10, 1.66, 3.73; C4–C6 1.54, 1.81, 3.69; N9–H13 2.88, 1.10, 1.01